Calculated reaction path (gas phase, electronic energies; ±0.7 kcal/mol)

C=CCC(C)=C=C(O)OPC → C=CC/C(C)=C\[C-](O)/[O+]=P\C ([1,4] hydrogen shift)

Reactant (Å):
C -0.4 3.5 -1.2
C 0.1 2.6 -0.4
C 0.2 1.1 -0.8
C -0.6 0.3 0.2
C -2.1 0.4 0.2
C 0.0 -0.5 1.1
C 0.7 -1.3 1.9
O 1.1 -1.0 3.1
O 0.9 -2.7 1.7
P 0.5 -3.5 0.3
C 1.5 -2.6 -1.0
H -0.5 4.6 -0.9
H -0.9 3.3 -2.1
H 0.6 2.9 0.5
H -0.2 1.0 -1.8
H 1.3 0.8 -0.7
H -2.3 1.5 0.3
H -2.6 -0.1 1.0
H -2.4 0.1 -0.8
H 0.9 -0.1 3.3
H -0.7 -2.8 0.0
H 1.4 -1.6 -1.0
H 1.1 -3.0 -1.9
H 2.6 -2.9 -0.9

Transition state (Å), 22 kcal/mol above it:
C -0.0 3.5 -0.7
C 0.2 2.5 0.1
C 0.4 1.1 -0.4
C -0.6 0.1 0.2
C -2.1 0.4 -0.1
C -0.3 -0.9 0.9
C 0.8 -1.4 1.6
O 1.6 -0.7 2.5
O 1.2 -2.6 1.6
P 0.3 -3.5 0.4
C 0.9 -2.8 -1.2
H -0.1 4.5 -0.3
H -0.2 3.4 -1.8
H 0.3 2.6 1.1
H 0.3 1.1 -1.5
H 1.4 0.7 -0.2
H -2.4 1.4 0.3
H -2.7 -0.3 0.3
H -2.2 0.5 -1.2
H 1.3 0.3 2.4
H -0.8 -2.2 0.6
H 0.5 -1.8 -1.4
H 0.7 -3.4 -2.0
H 2.0 -2.7 -1.1

Product (Å), at 11 kcal/mol:
C 0.2 3.6 -0.2
C 0.5 2.4 0.3
C 0.5 1.1 -0.4
C -0.6 0.2 0.0
C -2.0 0.6 -0.4
C -0.4 -1.0 0.7
C 0.7 -1.4 1.4
O 1.7 -0.6 1.9
O 1.0 -2.6 1.7
P 0.4 -3.8 0.6
C 0.7 -3.1 -1.0
H 0.2 4.5 0.4
H 0.0 3.7 -1.3
H 0.6 2.4 1.4
H 0.3 1.4 -1.5
H 1.4 0.6 -0.3
H -2.3 1.5 0.0
H -2.8 -0.2 -0.1
H -2.1 0.7 -1.5
H 1.4 0.3 1.9
H -1.2 -1.7 0.8
H -0.1 -2.4 -1.4
H 0.8 -3.9 -1.7
H 1.6 -2.5 -1.0

Changing bonds at start, saddle and product (Å; atoms numbered as listed): P10-H21 1.42, 1.72, 2.65; C6-H21 2.62, 1.36, 1.09


C=C1CC(=O)C1=C=S → O=C1CC2=C1C(=S)C2 (ring closure (ring of 4))

Reactant (Å):
C 0.4 -0.1 1.9
C 0.2 -0.1 0.5
C 0.9 -0.8 -0.6
C -0.0 -0.1 -1.6
O -0.2 -0.0 -2.7
C -0.7 0.6 -0.4
C -1.7 1.4 -0.3
S -2.8 2.5 -0.2
H -0.2 0.4 2.5
H 1.1 -0.8 2.3
H 2.0 -0.6 -0.8
H 0.8 -1.9 -0.7

Transition state (Å), 56 kcal/mol above it:
C 0.1 0.3 1.7
C 0.4 -0.0 0.3
C 1.0 -0.9 -0.8
C 0.2 0.1 -1.7
O 0.0 0.1 -2.9
C -0.3 0.8 -0.5
C -1.4 1.0 0.4
S -2.9 1.2 0.6
H 0.3 1.3 2.0
H -0.0 -0.5 2.5
H 2.0 -1.0 -0.9
H 0.5 -1.9 -0.8

Product (Å), at 34 kcal/mol:
C -0.3 0.3 1.6
C 0.3 -0.2 0.3
C 1.2 -0.8 -0.8
C 0.2 -0.1 -1.8
O 0.0 -0.1 -2.9
C -0.6 0.4 -0.5
C -1.3 1.0 0.6
S -2.6 1.9 0.9
H 0.3 1.0 2.2
H -0.7 -0.5 2.2
H 2.2 -0.4 -0.9
H 1.2 -1.9 -0.9

Changing bonds at start, saddle and product (Å; atoms numbered as listed): C1-C7 3.37, 2.10, 1.57